Isomers, calculated energies in kcal/mol (gas phase, no zero-point energy; best shapes found; ±0.7 kcal/mol)

isomer,energy
F[C@@]12CC[C@]1(Cl)CNC=N2,0.0
C=C(Cl)CC/C(F)=N/C=N,10.8
N=CNCC1(Cl)CC=C1F,25.1
C=N/C=N\[C@]1(F)CC[C@H]1Cl,28.9